Calculated reactions, lowest barriers found (gas phase, electronic energies; products apart; machine-learned potential, ±0.7 kcal/mol)

CO[C@@](O)(C#N)O[C@H](C)S

| product | reaction energy (kcal/mol) | barrier (kcal/mol) |
|---|---|---|
| CC=S.COC(O)(O)C#N | 14.1 | 43.5 |
| CC(S)OC(=O)C#N.CO | 2.4 | 44.8 |
| CC(O)S.COC(=O)C#N | -0.4 | 46.0 |